Calculated relative energies of isomers, kcal/mol (electronic energies, gas phase; best shapes found; from a machine-learned potential, ±0.5 kcal/mol)

CC/N=N/C  0.0
C=NNCC  2.1
[CH2-]/[NH+]=N\CC  18.9
[CH]NNCC  42.5

---

C/C(F)=C/N(C)C  0.0
[CH2-]/[N+](C)=C\C(C)F  22.6
CC(F)[C]N(C)C  28.5

---

[NH+]#S(=N/[O-])/OC(=O)F  0.0
N=S=NOOC(=O)F  40.0
O=C(F)OON1NS1  61.3

---

C=C=C1C(=O)COC1(C)O  0.0
C=C=C(C(C)=O)C(=O)CO  2.1
C#C/C(C(C)=O)=C(\O)CO  8.0
C=C1[OH+]CC([O-])=C1C(C)=O  24.7